Isomers by computed energy, kJ/mol (gas phase, no zero-point energy; best shapes found; ±3 kJ/mol)

C/C=N/C(C)N(CO)CCF < C/C=N/CCN(CO)CCF < C=CNC(C)N(CO)CCF
0, 25, 30

---

C[C@@H]1C=N[C@H](N(C)C)C1 < CC(C=N)/C=C/N(C)C < C[C@@H]1[C]N[C@H](N(C)C)C1
0, 55, 138

---

C[Si]1(C)CCC1(C#N)CO < C[SiH](C)CCC(C#N)C=O < C[SiH](C)CC/C(C#N)=C/O < C[SiH](C)CCC(=C=N)C=O < [C-]#[N+]/C(=C\O)CC[SiH](C)C < C[SiH](C)C1C/C(=C/O)[C]N1
0, 11, 12, 81, 107, 158

---

C[C@@H]1CCC(=O)[Si@H]1C < C[C@@H]1CC=C(O)[Si@H]1C < C=C[C@@H](C)[Si@H](C)C=O < CCC(C)[Si](C)=C=O < CC1CCC(O)=[Si]1C
0, 16, 89, 113, 130

---

C#CCC(C(=O)Cl)N1CC1=N < C#CC/C=C(\Cl)ON=C=NC < C#CC/C=C(\Cl)ONC1=NC1
0, 176, 247

---

C=C1OC(O)SC1=O < C=C(OC=O)C(=O)S < O=CCC(=O)C(O)=S < C=C(OC=O)C(O)=S < C=C1OC(O)OC1=S < C=C(O)C(=S)OC=O < OC1=C2COC(O2)S1
0, 6, 9, 11, 17, 32, 242

---

CC(=C\Cl)/C(F)=N\CBr < CC(=C/Cl)/C(F)=N\CBr < CC(=C/Br)/C(F)=N\CCl < C=N/C(F)=C(/C)C(Cl)Br < C/N=C(F)\C(C)=C(\Cl)Br < C[C@@]1([C@@H](Cl)Br)CN=C1F ≈ C[C@@]1([C@H](Cl)Br)CN=C1F < C=NC(F)(Cl)/C(C)=C\Br < C=NC(F)(Br)/C(C)=C\Cl
0, 5, 9, 14, 18, 25, 25, 40, 46

---

CC[C@@]1(Cl)CC(=N)[C@H]1C < C=C(N)/C(C)=C(/Cl)CC < CCC1(Cl)CC(N)=C1C < CCC(C)(Cl)C(C)=C=N
0, 1, 2, 20

---

C[C@@]1(O)CCC(=O)[C@H]1[SiH3] < C/C(O)=C/CC(=O)C[SiH3] < C/C(O)=C/C/C(O)=C/[SiH3] < C=C(O)[C@@H]1C[C@]1(O)C[SiH3] < C[C@@H](O)[C@@H]1C[C@@]1(O)C=[SiH2]
0, 41, 86, 157, 241

---

CC1(N)C=C(O)NC1 < CC(N)(C=C=O)CN < CC(N)(C#CO)CN < CC(N)(C#C[O-])C[NH3+] < CC1(CN)[C-]=C(O)[NH2+]1
0, 40, 167, 204, 339